Isomers by computed energy, kcal/mol (gas phase, no zero-point energy; best shapes found; machine-learned potential)

| isomer | energy |
|---|---|
| BrC1CC=CC1 | 0.0 |
| C=C/C=C/CBr | 13.8 ± 0.4 |
| BrCC1C=CC1 | 24.9 ± 0.4 |
| Br[C@@H]1C[C@@H]2C[C@@H]21 | 27.4 ± 0.4 |
| Br[C@@H]1[C@H]2CC[C@@H]12 | 32.5 ± 0.4 |

| isomer | energy |
|---|---|
| CSCC(=O)C(C)C | 0.0 |
| CC(C)C1(O)CSC1 | 9.3 ± 0.6 |
| CC(C)CC1(O)CS1 | 9.5 ± 0.6 |

| isomer | energy |
|---|---|
| C=C(C)C(C)OC | 0.0 |
| C/C=C(/C)COC | 3.1 ± 0.3 |
| CCC1(C)COC1 | 3.4 ± 0.3 |

| isomer | energy |
|---|---|
| CO[C@@H](C)C1=CO[C@H](O)CC1 | 0.0 |
| CO[C@@H](C)[C@@H](C=O)CCC=O | 4.4 ± 0.4 |
| CO[C@@H](C)[C@@H](C=O)C/C=C/O | 12.6 ± 0.5 |

| isomer | energy |
|---|---|
| O=CC(O)C(=O)COC(F)(F)F | 0.0 |
| O=C/C(O)=C(\O)COC(F)(F)F | 0.5 ± 0.8 |
| O=C(COC(F)(F)F)/C(O)=C\O | 0.7 ± 0.8 |
| O=CC(O)/C(O)=C\OC(F)(F)F | 7.5 ± 0.8 |
| O=C[C@@H]1O[C@@]1(O)COC(F)(F)F | 16.1 ± 0.8 |
| O=C(COC(F)(F)F)[C@@H]1O[C@H]1O | 18.2 ± 0.8 |

| isomer | energy |
|---|---|
| CC1C/C(=C\P)CO1 | 0.0 |
| C=C(C)C(P)CC=O | 0.8 ± 0.6 |
| CC1(CP)C=COC1 | 0.8 ± 0.6 |
| C=COCC(C)C=P | 16.9 ± 0.6 |
| C=COC/C(C)=C/P | 17.1 ± 0.6 |

| isomer | energy |
|---|---|
| C=N/C=C(\C)C(=O)O | 0.0 |
| C=C(/C=N/C)C(=O)O | 2.1 ± 0.6 |
| CN1C=C(C(=O)O)C1 | 18.5 ± 0.6 |
| C/N=C/C1(C)OC1=O | 26.7 ± 0.6 |
| C/N=C/C1=C(O)OC1 | 36.8 ± 0.6 |
| CN=C=C1CC1(O)O | 58.2 ± 0.6 |

| isomer | energy |
|---|---|
| CC(=N)/C=C(/C)Cl | 0.0 |
| C/C=C(\Cl)C(C)=N | 0.9 ± 0.5 |
| C=C/C(Cl)=C(/C)N | 3.2 ± 0.5 |
| C=C(N)/C(Cl)=C/C | 3.6 ± 0.5 |
| CC1=C(Cl)C(C)N1 | 17.0 ± 0.5 |
| CCC1(Cl)CC1=N | 25.8 ± 0.5 |

| isomer | energy |
|---|---|
| C#CC1=C(F)C2=NC=CC21 | 0.0 |
| C#CC1=C(F)C2N=CC=C12 | 1.5 ± 0.7 |
| C#CC1=C(F)C12C=CC=N2 | 6.2 ± 0.7 |
| C#CC1=CC=CN=C=C1F | 11.6 ± 0.7 |
| C#CC1=C(F)C2=C1CC=N2 | 31.6 ± 0.7 |

| isomer | energy |
|---|---|
| CC(=O)C(O)C(=O)Cc1cccs1 | 0.0 |
| CC(=O)C(O)/C(O)=C\c1cccs1 | 11.6 ± 0.9 |
| CC(=O)[C@@H](O)[C@@H]1C=C2SC=C[C@H]2O1 | 32.9 ± 0.9 |
| C=C=CC(=S)CC(=O)C(O)C(C)=O | 46.1 ± 0.9 |
| C/C([O-])=C(\O)C(=O)CC1C=CC=[S+]1 | 47.1 ± 2.2 |